[1,5] shift of a group: 6 computed examples (gas phase, electronic energies; closed-shell steps only; machine-learned potential, ±0.7 kcal/mol)

(barrier, reaction energy; kcal/mol)
- CCC1=C(/C(C)=N\CCl)S1 → C=N/C(C)=C1/SC1(Cl)CC: 32.0, -15.0
- C=CC1=C(CSC)N(O)O1 → C=C1/C(=C\CSC)ON1O: 41.0, -1.5
- NC(F)C#CN=C=O → NC=C=C=NC(=O)F: 42.2, -3.3
- CC1(C(O)O)C=CC=C1 → CC1C=CC=C1C(O)O: 44.2, -0.5
- CCN(O)/C=N\C(=O)C#N → CCO/C(C#N)=N\C=N\O: 66.8, 20.8
- C=CC#CC(C#N)C=O → N#CC=C=C=CCC=O: 69.2, 2.1